Lowest calculated barriers found (gas phase, no zero-point energy; products apart; closed-shell steps only; machine-learned potential, ±0.7 kcal/mol)

CNC(C)(C)CC(N)=O
→ C=C(N)O.CN=C(C)C: ΔE = 41.1 kcal/mol; barrier 45.4 kcal/mol
→ CNC(C)(C)CC(=N)O: ΔE = 15.5 kcal/mol; barrier 49.0 kcal/mol
→ C=C(C)NC.C=C(N)O: ΔE = 43.5 kcal/mol; barrier 61.2 kcal/mol
→ CN1C(=O)CC1(C)C.N: ΔE = 16.6 kcal/mol; barrier 64.8 kcal/mol
→ CNC(C)(C)/C=C(\N)O: ΔE = 23.1 kcal/mol; barrier 67.4 kcal/mol
→ CNC(C)(C)/C=C(\[NH3+])[O-]: ΔE = 41.7 kcal/mol; barrier 81.1 kcal/mol
→ CC1(C)CC(N)(O)CN1: ΔE = 9.4 kcal/mol; barrier 82.9 kcal/mol
→ CNC(C)(C)C.N=C=O: ΔE = 18.7 kcal/mol; barrier 90.8 kcal/mol

---

C[C@@](N)(O)[C@@H](O)NC(N)N
→ CC(N)(O)C=O.NC(N)N: ΔE = 14.2 kcal/mol; barrier 47.5 kcal/mol
→ C[C@@](N)(O)[C@@H](O)NC=N.N: ΔE = 0.1 kcal/mol; barrier 50.5 kcal/mol
→ CC(N)(O)/C=N/C(N)N.O: ΔE = 12.9 kcal/mol; barrier 52.7 kcal/mol
→ CC(=N)C(O)NC(N)N.O: ΔE = 9.5 kcal/mol; barrier 57.9 kcal/mol
→ [CH2-][C@@]([NH3+])(O)[C@@H](O)NC(N)N: ΔE = 61.8 kcal/mol; barrier 67.6 kcal/mol

---

CC[Si](N)(CCN)CCN
→ C=C[Si](N)(CC)CCN.N: ΔE = 15.4 kcal/mol; barrier 63.8 kcal/mol
→ CCN.CC[Si](=N)CCN: ΔE = 48.5 kcal/mol; barrier 82.4 kcal/mol
→ CC.N=[Si](CCN)CCN: ΔE = 46.9 kcal/mol; barrier 83.7 kcal/mol
→ CC.NC/C=[Si](\N)CCN: ΔE = 48.7 kcal/mol; barrier 89.3 kcal/mol
→ C=N.CC[Si](C)(N)CCN: ΔE = 20.6 kcal/mol; barrier 103.1 kcal/mol